Calculated start, saddle point and product (gas phase, no zero-point energy; ±2 kJ/mol)

N[C@H]1CC[C@]1(Cl)CF → Cl.NC1CC=C1CF (loss of hydrogen chloride)

Start (Å)
N 1.109 0.875 1.591
C 0.643 -0.113 0.661
C -0.353 -1.250 1.004
C -0.957 -1.063 -0.406
C -0.334 0.343 -0.443
Cl -1.490 1.562 0.177
C 0.224 0.907 -1.724
F 1.103 -0.015 -2.276
H 1.806 0.495 2.213
H 0.347 1.236 2.149
H 1.505 -0.542 0.145
H -1.051 -0.931 1.777
H 0.058 -2.224 1.258
H -2.036 -1.118 -0.517
H -0.470 -1.698 -1.144
H -0.568 1.094 -2.448
H 0.775 1.825 -1.523

Saddle point (Å), 244 kJ/mol above the start
N 0.941 0.938 1.534
C 0.755 -0.197 0.702
C -0.174 -1.448 0.965
C -0.720 -1.198 -0.444
C 0.060 -0.032 -0.606
Cl -1.953 1.469 0.301
C 0.256 0.929 -1.729
F 1.180 0.320 -2.575
H 1.413 0.705 2.395
H 0.046 1.380 1.721
H 1.730 -0.607 0.396
H -0.907 -1.271 1.748
H 0.347 -2.387 1.127
H -1.535 -0.323 -0.204
H -1.119 -1.858 -1.201
H -0.673 1.094 -2.266
H 0.667 1.867 -1.369

Product (Å), 94 kJ/mol from the start
N 1.003 0.851 1.414
C 0.905 -0.339 0.603
C -0.162 -1.459 0.910
C -0.692 -1.169 -0.479
C 0.184 -0.178 -0.721
Cl -2.636 1.516 0.855
C 0.424 0.747 -1.854
F 1.681 0.501 -2.395
H 1.518 0.673 2.264
H 0.088 1.199 1.674
H 1.903 -0.756 0.477
H -0.834 -1.189 1.726
H 0.223 -2.465 1.076
H -1.919 0.687 0.182
H -1.469 -1.625 -1.076
H -0.316 0.605 -2.642
H 0.413 1.784 -1.519

Changing bonds at start, saddle and product (Å; atoms numbered as listed): C4-H14 1.09, 1.22, 2.32; C5-Cl6 1.79, 2.67, 3.65; Cl6-H14 2.82, 1.91, 1.29